Calculated reaction energies (gas phase, electronic energies; reactants and products apart; closed-shell steps only; from a machine-learned potential)

CC(O)SC(O)(O)SNO

| product | reaction energy (kcal/mol) |
|---|---|
| CC=O.ONSC(O)(O)S | 17.6 ± 0.7 |
| CC(O)SC(=O)SNO.O | -1.4 ± 0.7 |
| CC(O)SC(=O)O.ONS | -0.3 ± 0.7 |

C/C=C/C(=N)S.NCC1CPO1

| product | reaction energy (kcal/mol) |
|---|---|
| CC/C=C(/S)NP1CC(CN)O1 | -29.7 ± 0.8 |
| CC[C@H](NC[C@H]1CPO1)C(=N)S | -10.6 ± 0.8 |
| CC[C@H](C(=N)S)P1C[C@H](CN)O1 | -26.4 ± 0.8 |

CC(C#N)C1=C(O)OCON1

| product | reaction energy (kcal/mol) |
|---|---|
| C=O.CC(C#N)C(=N)C(=O)O | -35.9 ± 0.8 |
| C[C@H]1C(=N)[C@]12NOCOC2=O | 18.5 ± 0.8 |
| C#N.C/C=C1/NOCOC1=O | 7.3 ± 0.8 |
| CC(C#N)C(=C=O)NOCO | 11.6 ± 0.8 |
| C[C@H](C#N)[C@H]1NOCOC1=O | -18.5 ± 0.8 |

CC[C@](F)(C(=O)Cl)[C@@H](C)F

| product | reaction energy (kcal/mol) |
|---|---|
| C=CC(F)(CC)C(=O)Cl.F | 16.0 ± 0.7 |
| C/C=C(\C(=O)Cl)C(C)F.F | 12.4 ± 0.7 |
| CC/C(C(=O)Cl)=C(\C)F.F | 12.3 ± 0.7 |
| CC[C@](F)(Cl)[C@@H](C)F.[C-]#[O+] | 5.6 ± 0.7 |

BC(C)C=C=C(O)C=O

| product | reaction energy (kcal/mol) |
|---|---|
| B[C@H](C)/C=C1\C(=O)[C@@H]1O | 27.4 ± 0.6 |
| [BH2-]=C(C)C=C=C(O)C=[OH+] | 35.3 ± 2.1 |
| BC(C)/C=C1/O/C1=C\O | 31.7 ± 0.7 |
| BC(C)/C=C\C(=O)C=O | -13.4 ± 0.6 |

CN1OC(=N)SC(O)=C1[SiH3]

| product | reaction energy (kcal/mol) |
|---|---|
| C/N=C(\[SiH3])C(O)=S.N=C=O | -33.9 ± 0.7 |
| C/N=C(/[SiH3])C(O)=S.N=C=O | -36.1 ± 0.7 |